Lowest calculated barriers found (gas phase, no zero-point energy; products apart; closed-shell steps only; machine-learned potential)

Start: C=C1NCC1N(C)Cl
1. C=C1NCN(C)C1Cl; Ea = 206 ± 2 kJ/mol, reaction energy -186 ± 2 kJ/mol
2. C=NC1CNC1=C.Cl; Ea = 227 ± 9 kJ/mol, reaction energy -36 ± 2 kJ/mol  (loss of hydrogen chloride)
3. C=C1NC/C1=N\C.Cl; Ea = 252 ± 9 kJ/mol, reaction energy -50 ± 2 kJ/mol  (loss of hydrogen chloride)


Start: C=C(OC#CF)N1CC1
1. C#CN1CC1.O=C=CF; Ea = 166 ± 3 kJ/mol, reaction energy +2 ± 3 kJ/mol
2. C=C(/N=C/C)OC#CF; Ea = 214 ± 9 kJ/mol, reaction energy -94 ± 3 kJ/mol
3. C=C(/N=C\C)OC#CF; Ea = 215 ± 9 kJ/mol, reaction energy -75 ± 3 kJ/mol
4. C=C1O[C][C@@H](F)[C@@H]2CN12; Ea = 261 ± 3 kJ/mol, reaction energy -65 ± 3 kJ/mol


Start: C/C(PON)=C(\O)CCF
1. C/C(OPN)=C(\O)CCF; Ea = 221 ± 3 kJ/mol, reaction energy -190 ± 3 kJ/mol
2. CC(=P)C(=O)CCF.NO; Ea = 222 ± 3 kJ/mol, reaction energy +93 ± 3 kJ/mol
3. CC(PON)C(=O)CCF; Ea = 250 ± 3 kJ/mol, reaction energy -42 ± 3 kJ/mol  ([1,3] hydrogen shift)
4. CC(=P)C(O)CCF.N=O; Ea = 254 ± 3 kJ/mol, reaction energy +193 ± 3 kJ/mol
5. CC(=C=O)PON.CCF; Ea = 398 ± 3 kJ/mol, reaction energy +52 ± 3 kJ/mol


Start: CCO/C(=C(/F)Cl)N(N)CN
1. C=C.NCN(N)C(=O)C(F)Cl; Ea = 169 ± 3 kJ/mol, reaction energy -47 ± 3 kJ/mol  (loss of ethylene)
2. C=N.CCO/C(=N\N)C(F)Cl; Ea = 173 ± 3 kJ/mol, reaction energy +7 ± 3 kJ/mol
3. C=N.CCO/C(NN)=C(/F)Cl; Ea = 284 ± 3 kJ/mol, reaction energy +86 ± 3 kJ/mol